Isomers by computed energy, kcal/mol (gas phase, no zero-point energy; best shapes found)

CC1COCP1O  0.0
C=C(C)P(O)CO  9.5 ± 0.5
CCCOCP=O  18.8 ± 0.5
C=CCOCPO  26.5 ± 0.5

---

O=NC1=C(F)C2(CC2)C1=S  0.0
O=NC1(C(F)=C=C=S)CC1  1.7 ± 2.1
O=NC(=C=S)C(F)=C1CC1  6.4 ± 2.1
O=N/C(C=S)=C(\F)C1=CC1  20.4 ± 2.1

---

SC1=C(Cl)CCC1  0.0
Cl[C@]12CCC[C@H]1S2  5.6 ± 0.5
CCCC(Cl)=C=S  24.1 ± 0.5
C=C(Cl)C1(S)CC1  27.1 ± 0.5

---

C=C(C#N)/N=C/CCl  0.0
N#CC1=NC(CCl)C1  6.8 ± 0.6
N=C=C1CC(CCl)=N1  34.0 ± 0.6

---

N/N=C1\CCCC1Cl  0.0
NNC1=C(Cl)CCC1  9.8 ± 0.6
N=[NH+][C-]1CCCC1Cl  21.4 ± 0.6

---

C=C[C@H](Cl)[C@H](N)C=O  0.0
C[C@H]1[C@H](Cl)[C@]1(N)C=O  2.1 ± 0.6
C=CC(Cl)/C(N)=C\O  6.7 ± 0.6
N/C=C/OC/C=C\Cl  19.4 ± 0.6